Easiest reactions found, calculated (gas phase, no zero-point energy; relative to separate molecules; products apart, ions in contact; closed-shell steps only; from a machine-learned potential)

# CCOC(P)=C1CC1

| product | barrier (kcal/mol) | reaction energy (kcal/mol) |
|---|---|---|
| C=C.O=C(P)C1CC1 | 46 ± 1 | -4 ± 1 |
| C=C(C)C(=P)OCC | 52 ± 1 | -25 ± 1 |

# C=C=C=NO.NC1(C=O)C=N1

| product | barrier (kcal/mol) | reaction energy (kcal/mol) |
|---|---|---|
| C=C(C#N)/N=C/C(=[NH2+])C=O.[OH-] | 12 ± 1 | -52 ± 2 |
| C#C/C(=N\O)[C@@H](O)[C@]1(N)C=N1 | 29 ± 1 | -29 ± 1 |
| C=C(C#N)O[C@@H](O)[C@]1(N)C=N1 | 29 ± 1 | -82 ± 1 |
| C=C=C=NO[C@@H](O)[C@]1(N)C=N1 | 38 ± 1 | -12 ± 1 |

# C#CC1CC1.N/C=C/NO

| product | barrier (kcal/mol) | reaction energy (kcal/mol) |
|---|---|---|
| NC(/C=N\O)/C=C/C1CC1 | 28 ± 1 | -48 ± 1 |
| C=C(C(N)/C=N\O)C1CC1 | 28 ± 1 | -48 ± 1 |
| C=C(C1CC1)C(C=N)NO | 32 ± 1 | -40 ± 1 |
| C=C(ON/C=C/N)C1CC1 | 47 ± 1 | -31 ± 1 |

# NC#CO[C@@]1(N)CC[C@H]1CO

| product | barrier (kcal/mol) | reaction energy (kcal/mol) |
|---|---|---|
| N=C1CCC1CO.NC=C=O | 26 ± 1 | -10 ± 1 |
| C=C1CCC1(N)OC#CN.O | 77 ± 1 | 16 ± 1 |
| CCC(CO)C(=N)OC#CN | 93 ± 1 | -11 ± 1 |

# C/C=C(\N)NC

| product | barrier (kcal/mol) | reaction energy (kcal/mol) |
|---|---|---|
| C/C=C(\[NH-])[NH2+]C | 50 ± 1 | 39 ± 1 |
| C/C=C(\[NH3+])[N-]C | 52 ± 1 | 44 ± 1 |
| CC/C(N)=N/C | 54 ± 1 | -10 ± 1 |
| CCC(=N)NC | 58 ± 1 | -10 ± 1 |
| C=CC(=N)NC.[H][H] | 63 ± 1 | 26 ± 1 |

# C=N/C(=C\NC)C(C)(C)N

| product | barrier (kcal/mol) | reaction energy (kcal/mol) |
|---|---|---|
| C/N=C(\C=N\C)C(C)(C)N | 31 ± 1 | -3 ± 1 |
| CC/N=C(\C=N)C(C)(C)N | 68 ± 1 | -8 ± 1 |
| CC(C)(N)C1=NCCNC1 | 92 ± 1 | -19 ± 1 |

# C#CC(C=C)(NCCC)OC

| product | barrier (kcal/mol) | reaction energy (kcal/mol) |
|---|---|---|
| C#C/C(=C/C)NCCC.C=O | 42 ± 1 | 4 ± 1 |

# CC1ONCNC1(C)C

| product | barrier (kcal/mol) | reaction energy (kcal/mol) |
|---|---|---|
| CC1[NH+]([O-])CNC1(C)C | 61 ± 2 | 15 ± 1 |
| C=NC(C)(C)C(C)ON | 64 ± 1 | 17 ± 1 |
| C=NOC(C)C(C)(C)N | 66 ± 1 | 4 ± 1 |
| C[C-]1ONC[NH2+]C1(C)C | 76 ± 1 | 73 ± 1 |
| C[C@@H]1O[C@@H](N)NC1(C)C | 81 ± 1 | -39 ± 1 |

# NC=C=C1CC1.OC1(F)CS1

| product | barrier (kcal/mol) | reaction energy (kcal/mol) |
|---|---|---|
| [NH2+]=CC#CCCCC(O)(F)[S-] | 63 ± 1 | -5 ± 2 |

# C#C/N=C(/CNS)C(=C)Cl

| product | barrier (kcal/mol) | reaction energy (kcal/mol) |
|---|---|---|
| SNCC1=C(Cl)CC=C=N1 | 34 ± 1 | 2 ± 1 |
| C#C[N-]/C(CN=[SH+])=C(/C)Cl | 50 ± 1 | 34 ± 2 |
| C#C[N-]C(/C=[NH+]/S)=C(/C)Cl | 56 ± 1 | 21 ± 2 |

# CC(OC(=O)C=S)C(=O)F

| product | barrier (kcal/mol) | reaction energy (kcal/mol) |
|---|---|---|
| CC1=C(F)OC(S)C(=O)O1 | 45 ± 1 | 14 ± 1 |
| CC(=O)C(=O)F.O=C=CS | 52 ± 1 | 25 ± 1 |
| C=CC(=O)F.O=C(O)C=S | 52 ± 1 | 12 ± 1 |
| CC(F)C(=O)OC(=O)C=S | 66 ± 1 | 8 ± 1 |
| C[C@@H]1OC(=C=S)O[C@@]1(O)F | 67 ± 1 | 34 ± 1 |
| CC(=C=O)OC(=O)C=S.F | 67 ± 1 | 40 ± 1 |
| CC(OC(O)=C=S)C(=O)F | 72 ± 2 | 33 ± 1 |

# CC(C)(CCl)OC=N

| product | barrier (kcal/mol) | reaction energy (kcal/mol) |
|---|---|---|
| CC(C)=CCl.NC=O | 44 ± 1 | 3 ± 1 |
| C=C(C)CCl.NC=O | 46 ± 1 | 5 ± 1 |
| CC(C)(CCl)NC=O | 52 ± 1 | -16 ± 1 |
| CC1(C)CN=CO1.Cl | 61 ± 1 | 1 ± 1 |
| CC(C)=CCl.N=CO | 64 ± 1 | 14 ± 1 |
| C=C(C)CCl.N=CO | 65 ± 1 | 16 ± 1 |